Loss of methanol: 10 computed examples (electronic energies, gas phase; closed-shell steps only)

(barrier; kJ/mol)
- COC(=O)/C=C(\O)CCl → CO.O=C=CC(=O)CCl: 148 ± 3
- COC(C)NC(=S)NO → C/C=N/C(=S)NO.CO: 222 ± 3
- CCC(C=C=O)OC → CCC=C=C=O.CO: 252 ± 1
- C#CC/C(O)=C\COC → C#CCC(=O)C=C.CO: 267 ± 2
- C#CC/C(O)=C\COC → C#CCC(O)=C=C.CO: 316 ± 2
- C=C(O)CC(=O)OC → C=C(O)C=C=O.CO: 320 ± 1
- C=CC1=C(F)C1OC → C=C=C1C=C1F.CO: 323 ± 2
- COC/C=C(/C)O → C=C=C(C)O.CO: 344 ± 1
- C=C(OC)OC(=O)C#N → C#COC(=O)C#N.CO: 365 ± 3
- COC[C@@H](Cl)[C@@H](C)CC=O → CO.C[C@H]1CC(=O)C[C@H]1Cl: 385 ± 9